Computed reactions and their energies (gas phase, electronic energies; relative to separate molecules)

COC(=O)/C=C/C1CC1.NO

| product | reaction energy (kcal/mol) | kind |
|---|---|---|
| CO/C(O)=C/C(NO)C1CC1 | 3.9 ± 0.8 | addition |
| CO/C(O)=C/C(ON)C1CC1 | 6.1 ± 0.8 | addition |
| COC(=O)C(CC1CC1)ON | -14.0 ± 0.8 | addition |

* * *

F[C@H]1[C@H]2[SiH2]CN12

| product | reaction energy (kcal/mol) | kind |
|---|---|---|
| FC1C=NC[SiH2]1 | -26.2 ± 0.4 |  |
| FC1C[SiH2]C=N1 | -35.9 ± 0.4 |  |
| F/C=C/N1C[SiH2]1 | -4.0 ± 0.4 |  |
| FC1[C-]2[SiH2]C[NH+]21 | 42.1 ± 0.4 | [1,2] hydrogen shift |

* * *

COC(=O)/C=C\CO.F

| product | reaction energy (kcal/mol) | kind |
|---|---|---|
| CO/C(O)=C/C(F)CO | 12.1 ± 0.7 | addition |
| COC(O)(F)/C=C\CO | 7.4 ± 0.6 | addition |

* * *

COC(=O)/C=C/C#N.c1cc[nH]c1

| product | reaction energy (kcal/mol) | kind |
|---|---|---|
| COC(=O)[C@H]1C=C=N[C@H]2C=CN[C@H]21 | 35.9 ± 0.9 | [4+2] cycloaddition |
| COC(=O)[C@H]1C=C=N[C@@H]2C=CN[C@@H]21 | 36.6 ± 0.9 | [4+2] cycloaddition |